Lowest calculated barriers found (gas phase, electronic energies; products apart; ±0.6 kcal/mol)

reaction, barrier, reaction energy (kcal/mol)
C=C[C@@](C)(OC)[C@H](O)F>>C=CC(C)(C=O)OC.F  47.3  12.3
C=C[C@@](C)(OC)[C@H](O)F>>CO[C@]1(C)[C@H](C)O[C@@H]1F  67.8  5.3